Isomers, calculated energies in kJ/mol (electronic energies, gas phase; best shapes found; from a machine-learned potential, ±2 kJ/mol)

| isomer | energy |
|---|---|
| NC(F)=C1CCC1 | 0 |
| N=C=CCCCF | 6 |
| NC#CCCCF | 51 |

| isomer | energy |
|---|---|
| C#C/C=N/CCO | 0 |
| C#C[C@H]1N[C@@H]1CO | 39 |
| C=C1[C@@H]2[C@@H](CO)N12 | 85 |
| C#C[CH-]/[NH+]=C\CO | 101 |
| C#C[CH-]/[NH+]=C/CO | 101 |
| C=C1[C@H]2N[C@@]12CO | 121 |

| isomer | energy |
|---|---|
| C[C@]1(Cl)C[C@@H](N=N)[C]N(N)P1 | 0 |
| CC(C)(Cl)PN(N)C#CN=N | 33 |
| CC(C)(Cl)PN([NH-])C#CN=[NH2+] | 94 |
| CC(C)(Cl)/P=[N+](N)\[C-]=C\N=N | 98 |
| CC(C)(Cl)P[N+](=N)/[C-]=C/N=N | 99 |
| CC(C)(Cl)[P-]N([NH3+])C#CN=N | 190 |

| isomer | energy |
|---|---|
| C=C(Cl)N(C)C(=C)NC | 0 |
| C=C([N-]C)/[N+](C)=C(\C)Cl | 131 |
| C=C(Cl)[NH+](C)C(=C)[N-]C | 183 |